Loss of hydrogen: 4 computed examples (gas phase, electronic energies; closed-shell steps only; ±0.02 eV)

(barrier; eV)
C/C=C(\C)N(C)C>>C=CC(=C)N(C)C.[H][H]  3.02
N[SiH](N)C(F)Cl>>N[Si](N)=C(F)Cl.[H][H]  3.72
CN[SiH](C)CCN>>CN[Si]1(C)CCN1.[H][H]  2.57
BN=C(C)CC=S>>CC1=NBC(=S)C1.[H][H]  1.87